Dissociation, calculated reaction energy and barrier (electronic energies, gas phase; products in contact)

reaction energy, barrier in kcal/mol
[N-]=[N+]=NC([O-])(F)CCN → NCCC(=O)F.[N-]=[N+]=[N-]: +0.2 ± 0.7, 0.9 ± 0.6
C=CNOC1=C=NCC1O → C=C[NH-].O=C1C#[N+]CC1O: -30.6 ± 2.1, 8.0 ± 2.1
C=C(CC(N)(O)Br)SCO → C=C(CC(=[NH2+])O)SCO.[Br-]: -5.5 ± 0.8, 11.5 ± 0.7
CC(N)(Br)C(Br)=C=O → C/C(N)=C(/Br)C#[O+].[Br-]: +2.2 ± 0.6, 13.1 ± 0.6
C/C=C(\CC)C(Cl)NCC → C/C=C(/C=[NH+]/CC)CC.[Cl-]: -0.8 ± 0.7, 14.7 ± 0.7
CC1(C)C=CC1(N)Br → CC1(C)C=CC1=[NH2+].[Br-]: +4.7 ± 0.6, 14.7 ± 0.6
C[C@H](N)C[C@@](C)(N)Cl → CC(=[NH2+])CC(C)N.[Cl-]: +6.5 ± 0.6, 22.8 ± 0.6
FC1CN(N(F)Cl)N1Cl → FC1C[N+](N(F)Cl)=N1.[Cl-]: +24.6 ± 0.6, 34.4 ± 0.6